Isomers, calculated energies in kcal/mol (gas phase, electronic energies; best shapes found; ±0.7 kcal/mol)

| isomer | energy |
|---|---|
| CC(=O)NC(=O)CC1CCC1 | 0.0 |
| CC(=O)/N=C/OCC1CCC1 | 26.7 |
| CC(=O)/N=C/C(O)C1CCC1 | 28.3 |
| CC(=O)N[C@H]1O[C@@H]1C1CCC1 | 33.2 |

| isomer | energy |
|---|---|
| C=CCC(=O)CCC#N | 0.0 |
| C=C/C=C/C(O)CC#N | 10.6 |
| C=C/C=C\C(O)CC#N | 12.1 |
| C=CC[C@H]1O[C@@H]1CC#N | 25.4 |
| C=CC[C@H]1O[C@@H]1C=C=N | 50.9 |

| isomer | energy |
|---|---|
| CN=C=C(CC=O)ON=S | 0.0 |
| CC(=O)N(C)C#CON=S | 2.1 |
| CN(C#CON=S)CC=O | 28.0 |
| CN(C#CON=S)C1CO1 | 46.6 |

| isomer | energy |
|---|---|
| N#Cc1ccc(CC(=O)CCO)cc1 | 0.0 |
| N#Cc1ccc(C(=O)CCCO)cc1 | 0.6 |
| N#Cc1ccc([C@H]2O[C@H]2CCO)cc1 | 24.9 |

| isomer | energy |
|---|---|
| C[C@@H](Cl)[C@H]1COCN1 | 0.0 |
| CN[C@H](C=O)[C@@H](C)Cl | 2.3 |
| C=N[C@@H](C)[C@@H](Cl)CO | 6.6 |
| C=N[C@H](CO)[C@@H](C)Cl | 6.6 |

| isomer | energy |
|---|---|
| C=CCC(=O)Cc1ccc(Cl)cc1 | 0.0 |
| C=C/C=C\C(O)c1ccc(Cl)cc1 | 12.6 |
| C=CC[C@H]1O[C@@H]1c1ccc(Cl)cc1 | 23.3 |
| C=CCC(=O)/C=C1/C=CC(Cl)=CC1 | 26.2 |